Substituent effects on [R]C1=CC(=O)OC1=O with hydrogen chloride (addition), calculated (gas phase, electronic energies; relative to separate molecules; lowest routes found; machine-learned potential, ±3 kJ/mol)

R = 2-hydroxyethyl: Cl.O=C1C=C(CCO)C(=O)O1 → O=C1C=C(CCO)C(O)(Cl)O1

R,barrier / kJ/mol,reaction energy / kJ/mol
hydroxy,97,12
oxiranyl,107,3
carboxy,110,6
cyclopropyl,111,5
methyl,112,3
cyclobutyl,116,4
mercapto,117,16
2-hydroxyethyl,119,-1
fluoro,122,2
isopropenyl,122,6
cyano,123,-1
methylsulfinyl,124,3
bromo,125,2